Isomers by computed energy, kcal/mol (gas phase, electronic energies; best shapes found; ±0.6 kcal/mol)

C[C@H]1C[C@@H](C)C(=S)S1 < CSC1=CCC(C)S1 < CSC1=CCCCS1 < C/C=C/CC(=S)SC < CC/C=C\C(=S)SC < C/C=C\CC(=S)SC < C=CCCC(=S)SC < CSC(=S)[C@H]1C[C@H]1C < C=CC/C=C(\S)SC < CSC1=C[CH-]C(C)[SH+]1
0.0, 12.4, 12.5, 21.1, 21.6, 22.2, 22.9, 26.0, 34.4, 65.2